Lowest calculated barriers found (gas phase, no zero-point energy; products apart; closed-shell steps only; ±0.6 kcal/mol)

# C[C@H]([SiH3])C[C@](C)(F)CN
* C[C@H]1C[C@@]1(C)CN.F[SiH3], barrier 56 kcal/mol; ΔE = -10 kcal/mol
* C=C(CN)CC(C)[SiH3].F, barrier 58 kcal/mol; ΔE = 19 kcal/mol
* C/C(=C\C(C)[SiH3])CN.F, barrier 59 kcal/mol; ΔE = 15 kcal/mol
* C/C(=C\N)CC(C)[SiH3].F, barrier 61 kcal/mol; ΔE = 14 kcal/mol
* C/C(=C/N)CC(C)[SiH3].F, barrier 61 kcal/mol; ΔE = 12 kcal/mol
* C[C@H]1C[C@](F)(CN)C[SiH2]1.[H][H], barrier 81 kcal/mol; ΔE = 13 kcal/mol
* C=N.C[C@H](F)C[C@H](C)[SiH3], barrier 110 kcal/mol; ΔE = 25 kcal/mol

---

# NC1OC/C1=C/F
* N=C/C(=C\F)CO, barrier 43 kcal/mol; ΔE = -17 kcal/mol
* C=C=CF.NC=O, barrier 52 kcal/mol; ΔE = 4 kcal/mol
* F[C@H]1[NH2+][C@@H]2OC[C-]12, barrier 68 kcal/mol; ΔE = 66 kcal/mol
* NC1OCC=C1F, barrier 107 kcal/mol; ΔE = -21 kcal/mol